Calculated reaction energies (gas phase, no zero-point energy; products apart; machine-learned potential, ±0.6 kcal/mol)

product, reaction energy (kcal/mol)

Start: CCC(C)([SiH3])COC
C=C(C)CC.CO[SiH3]	-10.0
C=O.CCC(C)(C)[SiH3]	+9.7